Calculated start, saddle point and product (gas phase, no zero-point energy; from a machine-learned potential, ±0.02 eV)

N/C=C/CC=O → [NH2+]=C/C=C\C[O-] ([1,2] hydrogen shift)

13
reactant, positions in Å
C 0.50 -0.86 -0.53
C 0.20 -0.31 0.65
C -0.67 0.88 0.90
C -1.14 1.72 -0.25
O -0.84 1.60 -1.41
N 1.22 -2.04 -0.69
H 0.14 -0.42 -1.45
H 0.60 -0.79 1.55
H -1.58 0.58 1.44
H -0.18 1.58 1.58
H -1.83 2.53 0.06
H 1.78 -2.08 -1.53
H 1.75 -2.32 0.12

13
transition state, 2.06 eV above the reactant
C 0.57 -0.81 -0.45
C 0.05 -0.48 0.79
C -0.79 0.63 0.90
C -1.02 1.62 -0.15
O -0.59 1.50 -1.35
N 1.34 -1.87 -0.66
H 0.34 -0.14 -1.28
H 0.28 -1.08 1.66
H -1.24 0.86 1.86
H -0.30 2.24 0.58
H -1.96 2.17 0.03
H 1.71 -2.06 -1.58
H 1.57 -2.51 0.08

13
product, 1.97 eV relative to the reactant
C 0.56 -0.80 -0.44
C 0.04 -0.51 0.83
C -0.62 0.67 0.99
C -0.85 1.67 -0.09
O -0.39 1.45 -1.31
N 1.22 -1.91 -0.70
H 0.35 -0.00 -1.20
H 0.18 -1.20 1.66
H -1.03 0.93 1.96
H -0.49 2.62 0.38
H -1.96 1.82 -0.03
H 1.57 -2.09 -1.62
H 1.39 -2.60 0.01

Bond lengths, start to saddle to product (Å; atoms in order): C3-H10 1.10, 1.71, 2.05; C4-H10 2.07, 1.20, 1.12


COC(=O)/C=C/C(C=O)OC(C)=O → C=C1O[C@@H](/C=C/C(=O)OC)[C@@H](O)O1

23
reactant, positions in Å
C -0.52 0.55 0.73
C -1.12 0.01 -0.33
C -0.46 -0.86 -1.34
C -0.55 -0.21 -2.71
O 0.41 0.12 -3.36
C -1.30 1.41 1.64
O -2.46 1.71 1.51
O -0.54 1.84 2.66
C -1.21 2.69 3.60
O 0.89 -1.08 -0.98
C 1.50 -2.08 -1.66
C 2.96 -2.14 -1.33
O 0.91 -2.81 -2.41
H 0.52 0.38 0.95
H -2.17 0.23 -0.50
H -0.99 -1.82 -1.40
H -1.58 -0.05 -3.07
H -1.54 3.60 3.11
H -0.49 2.90 4.37
H -2.08 2.18 4.01
H 3.42 -2.97 -1.85
H 3.08 -2.26 -0.25
H 3.43 -1.20 -1.61

23
transition state, 2.43 eV above the reactant
C -0.50 0.33 0.87
C -1.15 -0.20 -0.17
C -0.67 -1.36 -0.97
C -0.22 -0.96 -2.39
O 0.73 -0.11 -2.49
C -1.09 1.48 1.58
O -2.15 2.00 1.32
O -0.29 1.89 2.58
C -0.80 3.00 3.32
O 0.53 -1.91 -0.40
C 1.30 -2.28 -1.46
C 2.58 -1.75 -1.53
O 0.62 -2.60 -2.49
H 0.45 -0.05 1.21
H -2.10 0.22 -0.46
H -1.44 -2.12 -1.05
H -0.90 -1.09 -3.22
H -0.93 3.86 2.67
H -0.05 3.20 4.08
H -1.75 2.75 3.78
H 3.20 -2.07 -2.35
H 3.06 -1.45 -0.61
H 1.74 -0.65 -2.03

23
product, 0.75 eV relative to the reactant
C -0.42 0.46 0.85
C -1.04 -0.15 -0.17
C -0.48 -1.32 -0.90
C -0.16 -1.06 -2.37
O 0.23 0.24 -2.66
C -1.07 1.63 1.49
O -2.13 2.10 1.18
O -0.30 2.11 2.48
C -0.85 3.25 3.15
O 0.79 -1.70 -0.38
C 1.50 -2.24 -1.41
C 2.65 -2.89 -1.27
O 0.88 -2.00 -2.60
H 0.53 0.13 1.23
H -2.00 0.22 -0.50
H -1.17 -2.17 -0.83
H -0.97 -1.29 -3.05
H -0.97 4.07 2.45
H -0.13 3.50 3.92
H -1.81 3.00 3.58
H 3.17 -3.23 -2.15
H 3.04 -3.08 -0.29
H 0.85 0.54 -1.98

Changing bonds at start, saddle and product (Å; atoms numbered as listed): C12-H23 1.09, 1.48, 3.94; C4-O13 3.00, 1.84, 1.42; O5-H23 3.72, 1.24, 0.96


NC/C(=C/CO)N=O → NCC(/C=C/O)=N/O ([1,5] hydrogen shift)

16
reactant, positions in Å
N 1.87 -0.97 -1.19
C 1.59 0.44 -0.93
C 0.29 0.63 -0.21
C -0.45 -0.36 0.31
C -1.73 -0.24 1.07
O -1.96 -1.51 1.66
N -0.02 2.02 -0.06
O -1.17 2.26 0.30
H 2.81 -1.08 -1.53
H 1.25 -1.32 -1.90
H 2.39 0.84 -0.31
H 1.57 1.06 -1.84
H -0.07 -1.36 0.20
H -1.65 0.55 1.82
H -2.54 0.04 0.40
H -2.79 -1.47 2.14

16
transition state, 0.78 eV above the reactant
N 1.67 -0.91 -1.56
C 1.57 0.41 -0.94
C 0.24 0.57 -0.26
C -0.38 -0.49 0.40
C -1.63 -0.36 1.06
O -1.85 -1.31 2.05
N -0.12 1.83 0.02
O -1.28 2.00 0.55
H 2.61 -1.07 -1.90
H 1.05 -0.98 -2.35
H 2.37 0.49 -0.20
H 1.69 1.25 -1.64
H 0.22 -1.36 0.63
H -1.52 0.89 1.30
H -2.51 -0.16 0.43
H -2.76 -1.27 2.32

16
product, -0.77 eV relative to the reactant
N 1.29 -0.82 -1.71
C 1.51 0.38 -0.90
C 0.30 0.68 -0.07
C -0.16 -0.36 0.88
C -1.43 -0.76 1.00
O -1.76 -1.77 1.84
N -0.21 1.85 -0.25
O -1.29 2.19 0.56
H 2.13 -1.07 -2.21
H 0.58 -0.63 -2.41
H 2.35 0.17 -0.23
H 1.75 1.28 -1.46
H 0.60 -0.89 1.43
H -1.36 1.52 1.25
H -2.23 -0.32 0.41
H -2.70 -1.93 1.78

Changing bonds at start, saddle and product (Å; atoms numbered as listed): C5-H14 1.09, 1.28, 2.29; O8-H14 2.35, 1.36, 0.97